Isomers, calculated energies in kcal/mol (electronic energies, gas phase; best shapes found; machine-learned potential)

isomer,energy
CS(=O)CC(=O)/N=C\S(C)(=O)=O,0.0
CS(=O)/C=C(O)/N=C\S(C)(=O)=O,10.7 ± 0.8
[CH2-][S+](C)OC(N=C=O)S(C)(=O)=O,13.4 ± 0.8
CS(=O)/C=C(O)\N=C/S(C)(=O)=O,15.0 ± 0.8
[CH2-][S+](O)CC(=O)/N=C\S(C)(=O)=O,31.0 ± 0.8
C=S(=O)(O)/C=N\C(=O)CS(C)=O,40.7 ± 0.8

---

isomer,energy
CO/C=C(\C)C(=O)F,0.0
CO/C(F)=C(\C)C=O,16.3 ± 0.6
COC=C=C(F)OC,54.1 ± 0.6

---

isomer,energy
C=CS[C@H]1C[C@@H]1CO,0.0
C=COC[C@H]1C[C@@H]1S,5.7 ± 0.6
C=C1C[C@@H]1S[C@H](C)O,6.7 ± 0.6
C[C@@H]1OC[C@H]2C[C@@H]2S1,12.4 ± 0.6

---

isomer,energy
CCOCC(=O)CC(C)=N,0.0
CCO/C=C1\CNC(C)O1,10.3 ± 0.7
C=C(COCC)OC(C)=N,11.1 ± 0.7

---

isomer,energy
C=NC(=O)Cc1cccs1,0.0
C=C1SC=CC1CN=C=O,3.2 ± 0.7
C=N/C(O)=C\c1cccs1,10.4 ± 0.7
C=[NH+]/C([O-])=C/c1cccs1,19.9 ± 0.8
C/N=C1/OC1c1cccs1,30.4 ± 0.7

---

isomer,energy
C/C=C1\OCOC1=O,0.0
C/C=C1/OCOC1=O,1.6 ± 0.3
O=COC1(C=O)CC1,15.4 ± 0.3
CCC(=C=O)OC=O,19.8 ± 0.3